Computed activation energies (gas phase, no zero-point energy; closed-shell steps only; from a machine-learned potential)

reactant: C#CCC1CCO1
product: C#C/C=C/CCO
barrier: 60 ± 1 kcal/mol

reactant: C#CCC1CCO1
product: C1=COC1.C=C=C
barrier: 63 ± 1 kcal/mol

reactant: C#CCC1CCO1
product: C#CCC=O.C=C
barrier: 64 ± 1 kcal/mol

reactant: C#CCC1CCO1
product: C#CCC=C.C=O
barrier: 66 ± 2 kcal/mol

reactant: C#CCC1CCO1
product: C#CC/C=C/CO
barrier: 89 ± 1 kcal/mol